Addition: 6 computed examples (gas phase, electronic energies; relative to separate molecules; closed-shell steps only)

barrier in kJ/mol
- Br.O=Cc1ccc[nH]1 → OC(Br)c1ccc[nH]1: 44 ± 2
- COC(=O)c1ccc[nH]1.O=CO → COC(O)(OC=O)c1ccc[nH]1: 70 ± 4
- S.c1cc[nH]c1 → SC1CC=CN1: 185 ± 2
- C1=CCC=C1.FCc1ccc[nH]1 → FCc1[nH]ccc1C1C=CCC1: 188 ± 4
- Fc1ccc(-c2ccc[nH]2)cc1.O=CO → O=C(O)[C@H]1C=C[C@H](c2ccc(F)cc2)N1: 216 ± 4
- O.OCCc1ccc[nH]1 → OCCC1=CC(O)CN1: 249 ± 3